Calculated start, saddle point and product (electronic energies, gas phase; machine-learned potential, ±0.6 kcal/mol)

C[C@H]1SC[C@H]1OC=O → CC1C=CS1.O=CO (loss of formic acid)

Reactant (Å):
C 1.423 1.281 0.904
C 0.297 0.311 1.168
S -1.392 1.032 1.307
C -1.665 -0.453 0.265
C -0.161 -0.620 0.036
O 0.244 -0.054 -1.219
C -0.020 -0.818 -2.286
O -0.551 -1.894 -2.259
H 1.210 1.892 0.031
H 1.556 1.935 1.765
H 2.358 0.745 0.738
H 0.503 -0.282 2.059
H -2.100 -1.275 0.828
H -2.243 -0.269 -0.635
H 0.207 -1.643 0.087
H 0.324 -0.311 -3.190

Transition state (Å), 55.1 kcal/mol above it:
C 1.357 1.253 0.670
C 0.310 0.292 1.174
S -1.467 0.804 1.107
C -1.440 -0.877 0.427
C -0.037 -0.994 0.477
O 0.662 -0.685 -1.370
C -0.226 -0.240 -2.135
O -1.432 -0.630 -2.126
H 1.117 1.600 -0.329
H 1.420 2.109 1.339
H 2.331 0.764 0.639
H 0.516 0.005 2.210
H -2.124 -1.662 0.727
H -1.599 -0.824 -0.882
H 0.557 -1.895 0.507
H 0.045 0.556 -2.841

Product (Å), at 11.9 kcal/mol:
C 0.885 1.276 0.832
C 0.045 0.270 1.584
S -1.770 0.682 1.714
C -1.673 -0.884 0.905
C -0.336 -1.006 0.879
O 1.466 -0.833 -1.960
C 0.569 -0.450 -2.661
O -0.678 -0.205 -2.254
H 0.439 1.508 -0.134
H 0.981 2.200 1.398
H 1.881 0.866 0.661
H 0.427 0.089 2.588
H -2.490 -1.509 0.578
H -0.728 -0.400 -1.301
H 0.309 -1.784 0.500
H 0.663 -0.248 -3.730

Changing bonds at start, saddle and product (Å; atoms numbered as listed): C4-H14 1.09, 1.32, 2.45; C5-O6 1.43, 2.00, 3.37; O8-H14 2.85, 1.27, 0.97